Calculated reactions, lowest barriers found (electronic energies, gas phase; products in contact)

reaction, barrier, reaction energy (eV)
C=CCC(C)C(=O)[O-]>>[CH2-]/C=C\C(C)C(=O)O,1.40 ± 0.01,1.25 ± 0.01
C=CCC(C)C(=O)[O-]>>C=CC/C(C)=C(\[O-])O,2.41 ± 0.01,1.05 ± 0.02
C=CCC(C)C(=O)[O-]>>[CH-]=CCC(C)C(=O)O,2.60 ± 0.01,2.18 ± 0.01
C=CCC(C)C(=O)[O-]>>C=CCC=C.O=[C-]O,3.18 ± 0.01,2.60 ± 0.02
C=CCC(C)C(=O)[O-]>>C=COC(=O)C([CH2-])C,3.19 ± 0.01,2.93 ± 0.02
O=C([O-])CCC(F)(F)F>>[O-]/C(O)=C\CC(F)(F)F,2.33 ± 0.03,0.93 ± 0.03
O=C([O-])CCC(F)(F)F>>[O-]/C(O)=C/CC(F)(F)F,2.46 ± 0.03,0.99 ± 0.03
O=C([O-])CCC(F)(F)F>>F.[O-]C1=CCC(F)(F)O1,2.89 ± 0.03,0.40 ± 0.03
O=C([O-])CCC(F)(F)F>>C=CC(F)(F)F.O=[C-]O,3.05 ± 0.03,2.77 ± 0.03
O=C([O-])CCCC(=O)O>>O=C(O)CC/C=C(\[O-])O,0.56 ± 0.02,0.38 ± 0.02
O=C([O-])CCCC(=O)O>>C=C([O-])O.O=C1CCO1,2.42 ± 0.02,2.02 ± 0.02
O=C([O-])CCCC(=O)O>>C=C([O-])OCCC(=O)O,4.40 ± 0.02,1.62 ± 0.02
O=C([O-])[C@@H](Br)C[C@@H]1CO1>>O=C1O[C@H](C[O-])C[C@@H]1Br,0.90 ± 0.03,0.46 ± 0.03
O=C([O-])[C@@H](Br)C[C@@H]1CO1>>O=C1OC[C@H]([O-])C[C@@H]1Br,1.02 ± 0.03,0.35 ± 0.03
O=C([O-])[C@@H](Br)C[C@@H]1CO1>>O=C(O)/C=C/C1CO1.[Br-],1.34 ± 0.03,-0.25 ± 0.03
O=C([O-])[C@@H](Br)C[C@@H]1CO1>>O=C(O)C(Br)/C=C/C[O-],1.54 ± 0.03,1.15 ± 0.03
O=C([O-])[C@@H](Br)C[C@@H]1CO1>>[O-]/C(O)=C(\Br)CC1CO1,2.13 ± 0.03,0.99 ± 0.03